Ring closure (ring of 6), calculated (gas phase, no zero-point energy; closed-shell steps only; from a machine-learned potential, ±0.03 eV)

(reaction energy, barrier; eV)
C#CC#CC=S → C1=C=CSC=C=1: +1.36, 2.21
C#C/C(C)=C\C(C=O)=N\C → CC1=C=CN(C)C(C=O)=C1: -0.25, 0.95
C#CC#CC(C)(S)NN → CC1(S)[C-]=C=C=C[NH+]1N: +2.84, 3.06
C=CC(=C)/C(C)=C\C=O → C=CC1=C(C)C=COC1: -0.18, 0.94
C=C/C(C#N)=C(\C=C)CF → N#CC1=CCCC=C1CF: -0.86, 1.31